Isomers, calculated energies in kcal/mol (electronic energies, gas phase; best shapes found; from a machine-learned potential, ±0.6 kcal/mol)

isomer,energy
C=C1[C@@H](O)C[C@H](C)N1C,0.0
CC1=C(O)CC(C)N1C,2.4
C/N=C(\C)C1CCCO1,6.3
C=CCC(O)/C(C)=N/C,11.6
C=CCN(C)/C(C)=C/O,27.6